Isomers by computed energy, kJ/mol (gas phase, electronic energies; best shapes found)

N=C[C@@H]1CSC(=C=S)O[C@H]1Cl  0
N/C=C1/CSC(=C=S)C1OCl  109 ± 3
N=C[C@@H]1CSC(=C=S)[C@H]1OCl  113 ± 3
C=C(C=N)C(OCl)C(=S)C=S  167 ± 3
SC1=C2SC[C@@H](C=N1)[C@@H]2OCl  189 ± 3
[S-]C1=C2SC[C@@H](C=[NH+]1)[C@@H]2OCl  250 ± 9

C=C1OC(C)(OP)CS1  0
C#COC(C)(CS)OP  179 ± 3
CC1(OP)CSC[C]O1  212 ± 3

C[C@@H](Br)[C@]1(N)S[C@H]1CF  0
C[C@@H](Br)C(=N)[C@@H](S)CF  7 ± 3
CC(Br)/C(N)=C(\S)CF  7 ± 3
C/C(Br)=C(/N)C(S)CF  9 ± 3
C[C@@H](Br)[C@H](N)C(=S)CF  25 ± 3

CN(C)C([SiH3])S  0
C[NH+](C)C([SiH3])[S-]  70 ± 2
C[NH+](C)[C-]([SiH3])S  169 ± 2
C[NH+](C)C([SiH2-])S  172 ± 2